Isomers by computed energy, kcal/mol (gas phase, no zero-point energy; best shapes found; ±0.6 kcal/mol)

| isomer | energy |
|---|---|
| CN(N)C(C#N)C=O | 0 |
| CN(N)/C(C#N)=C/O | 3 |
| CN1N[C@@H](O)[C@@H]1C#N | 8 |

| isomer | energy |
|---|---|
| C/C=C1\CC(P(C)C)O1 | 0 |
| C/C(O)=C1\CC1P(C)C | 2 |
| CC#CCC(O)P(C)C | 3 |

| isomer | energy |
|---|---|
| CC1(C)CSCC1F | 0 |
| C=C(F)C(C)(C)CS | 18 |
| C/C(=C/S)CCCF | 19 |
| C[C@@]1(CS)CC[C@H]1F | 22 |

| isomer | energy |
|---|---|
| C=C(BCN)C(C)=N | 0 |
| CC1=C(BCN)CN1 | 6 |
| C=C1[NH2+]C/C1=[BH-]\CN | 44 |